Calculated reaction path (electronic energies, gas phase; ±0.6 kcal/mol)

CCC(C)(OF)SC → CCC(C)(F)OSC

Start (Å)
C -0.76 0.03 2.40
C 0.35 0.45 1.44
C 0.04 0.25 -0.03
C 1.16 0.75 -0.92
O -1.21 0.87 -0.38
F -1.00 2.32 -0.23
S -0.41 -1.48 -0.32
C -0.40 -1.58 -2.12
H -0.48 0.26 3.42
H -0.97 -1.04 2.33
H -1.68 0.57 2.16
H 1.27 -0.10 1.66
H 0.58 1.51 1.58
H 2.04 0.14 -0.77
H 0.87 0.72 -1.97
H 1.39 1.79 -0.66
H -0.81 -2.56 -2.36
H -1.03 -0.81 -2.56
H 0.61 -1.51 -2.52

Saddle point (Å), 16 kcal/mol above the start
C -0.71 0.11 2.41
C 0.43 0.45 1.46
C 0.06 0.32 0.00
C 1.06 0.82 -0.99
O -1.26 0.36 -0.33
F -1.03 2.30 -0.01
S -0.66 -1.42 -0.39
C -0.35 -1.63 -2.14
H -0.38 0.26 3.44
H -1.03 -0.93 2.32
H -1.56 0.76 2.21
H 1.31 -0.16 1.64
H 0.70 1.49 1.58
H 1.99 0.26 -0.91
H 0.68 0.79 -2.00
H 1.24 1.86 -0.73
H -0.74 -2.61 -2.40
H -0.90 -0.86 -2.68
H 0.71 -1.58 -2.36

Product (Å), -65 kcal/mol from the start
C -0.83 0.49 2.43
C 0.34 0.60 1.47
C -0.08 0.84 0.03
C 1.07 0.95 -0.94
O -1.06 -0.11 -0.40
F -0.79 2.02 -0.02
S -0.60 -1.70 -0.43
C -0.31 -1.93 -2.18
H -0.47 0.36 3.45
H -1.46 -0.37 2.18
H -1.45 1.38 2.39
H 0.95 -0.30 1.49
H 0.99 1.43 1.75
H 1.63 0.02 -0.96
H 0.68 1.17 -1.93
H 1.73 1.75 -0.63
H -0.16 -3.01 -2.30
H -1.19 -1.62 -2.74
H 0.57 -1.40 -2.53

Changing bonds at start, saddle and product (Å; atoms numbered as listed): C3–S7 1.81, 1.92, 2.63; O5–F6 1.48, 1.98, 2.18; C3–F6 2.32, 2.25, 1.38; O5–S7 2.48, 1.88, 1.65